Isomers, calculated energies in kJ/mol (electronic energies, gas phase; best shapes found; ±3 kJ/mol)

CC1CCCC(Cl)=C(F)C1=O  0
C[C@@H]1[C@@H]2CC[C@@]1(Cl)C(F)=C2O  25
C[C@]12CCC[C@@]1(Cl)[C@]2(F)C=O  49
C[C@@H]1CCC[C@@]1(Cl)C(F)=C=O  71